Partners for O=C=NC[SiH3]: lowest computed barriers found (gas phase, electronic energies; reactants and products apart; closed-shell steps only; machine-learned potential, ±0.6 kcal/mol)

barrier and reaction energy in kcal/mol
methylborane → CBO/C=N/C[SiH3]   7.0   -39.8
hydrogen chloride → O=C(Cl)NC[SiH3]   21.0   -14.9
methanol → COC(=O)NC[SiH3]   29.3   -26.3
2-methoxybutadiene → CO/C(C)=C/C[SiH2]CN=C=O   34.0   -28.2
hydrazine → NN/C(O)=N\C[SiH3]   35.5   -5.9
pyrrole → O=C=NC[SiH2]C1C=CCN1   37.4   0.8
methyl vinyl ether → COC(C)C(=O)/N=C\[SiH3]   41.6   -8.4
trimethylamine → CN(C)C[SiH2]CN=C=O.[H][H]   76.2   7.3